Calculated relative energies of isomers, kcal/mol (electronic energies, gas phase; best shapes found)

isomer,energy
CB1SC1C,0.0
CC1(C)BS1,10.3 ± 0.4
C[BH-]1[S+]=C1C,20.8 ± 0.4
C=C(S)BC,23.2 ± 0.4
C[B-]1=C(C)[SH+]1,31.4 ± 0.4
C[BH-](C)C#[S+],37.5 ± 0.4
C=[BH-]C(C)=[SH+],49.1 ± 0.4

isomer,energy
NC(=O)CC(=O)c1ccc(F)cc1,0.0
NC(=O)C(=O)Cc1ccc(F)cc1,3.9 ± 0.9
NC(=O)[C@H]1O[C@@H]1c1ccc(F)cc1,26.3 ± 0.9
N/C(O)=C1\OC1c1ccc(F)cc1,65.5 ± 0.9

isomer,energy
CC#C[C@H]1O[C@H]1C(=O)O,0.0
CC1=C=CC(C(=O)O)O1,11.5 ± 0.4
CC1=C=COC=C(O)O1,30.9 ± 0.4

isomer,energy
C=C(C)C(O)(N=P)OC(=O)O,0.0
C=C(C)C1(O)OC(=O)ON1P,27.4 ± 0.8
C=C(C)C(=O)OC(=O)ONP,28.0 ± 0.8

isomer,energy
CC(N)C(=O)NC[SiH3],0.0
CC(N)/C(O)=N\C[SiH3],15.4 ± 0.6
C/C(N)=C(\O)NC[SiH3],27.9 ± 0.6
C[C@H]1N[C@]1(O)NC[SiH3],37.5 ± 0.6

isomer,energy
FC1=C/C(=N/S)CCC1,0.0
FC1=C/C(=[NH+]/[S-])CCC1,2.4 ± 0.6
FC1=CCCC(NS)=C1,9.0 ± 0.6